Lowest calculated barriers found (electronic energies, gas phase; reactants and products apart; closed-shell steps only; from a machine-learned potential)

reactant: CC(=S)N1CO1.NCCCNO
product: CC(SNCCCNO)N1CO1
reaction energy: -4.9 ± 0.8 kcal/mol
barrier: 50.4 ± 0.9 kcal/mol

reactant: C=CC(=S)C(S)(S)CC
product: C=C[C@]1(S)S[C@]1(S)CC
reaction energy: -0.8 ± 0.6 kcal/mol
barrier: 30.4 ± 0.6 kcal/mol

reactant: C=CC(=S)C(S)(S)CC
product: C=CC(=S)C(=S)CC.S
reaction energy: 12.6 ± 0.6 kcal/mol
barrier: 47.8 ± 0.7 kcal/mol

reactant: C=CC(=S)C(S)(S)CC
product: CC=C=S.CCC(=S)S
reaction energy: 14.9 ± 0.6 kcal/mol
barrier: 51.7 ± 0.6 kcal/mol

reactant: C=CC(=S)C(S)(S)CC
product: CC[C@]1(S)S[C@@H](C)C1=S
reaction energy: -11.2 ± 0.6 kcal/mol
barrier: 60.0 ± 0.7 kcal/mol

reactant: CSSC=N.O=CONSS
product: CSSCNSSNOC=O
reaction energy: -12.7 ± 0.8 kcal/mol
barrier: 69.0 ± 0.8 kcal/mol

reactant: C=CC(C)(C)C(C)(C)N
product: CC(C)=N.CC=C(C)C
reaction energy: 10.5 ± 0.6 kcal/mol
barrier: 51.3 ± 0.6 kcal/mol

reactant: C=CC(C)(C)C(C)(C)N
product: C=CC(C)(C)C(=C)C.N
reaction energy: 14.7 ± 0.6 kcal/mol
barrier: 73.2 ± 0.6 kcal/mol

reactant: C=CC(C)(C)C(C)(C)N
product: C[C@H]1C[C@]1(C)C(C)(C)N
reaction energy: 3.8 ± 0.6 kcal/mol
barrier: 82.6 ± 2.1 kcal/mol

reactant: C=CC(C)(C)C(C)(C)N
product: C.C=CC(C)(C)C(C)=N
reaction energy: 11.3 ± 0.6 kcal/mol
barrier: 83.6 ± 2.1 kcal/mol

reactant: C=CC(C)(C)C(C)(C)N
product: C=CC(C)C.CC(C)=N
reaction energy: 13.6 ± 0.6 kcal/mol
barrier: 90.7 ± 0.6 kcal/mol

reactant: C=CC(C)(C)C(C)(C)N
product: CC1(C)CCNC1(C)C
reaction energy: -12.8 ± 0.6 kcal/mol
barrier: 98.3 ± 0.6 kcal/mol

reactant: CC1=NC(C)=C(O)SC1
product: C=C(C)/N=C(/C)C(O)=S
reaction energy: 9.8 ± 0.6 kcal/mol
barrier: 31.8 ± 0.6 kcal/mol

reactant: CC1=NC(C)=C(O)SC1
product: CC1=NC(C)C(O)=[S+][CH-]1
reaction energy: 29.2 ± 0.6 kcal/mol
barrier: 46.7 ± 0.6 kcal/mol

reactant: CC1=NC(C)=C(O)SC1
product: CC(=C=O)/N=C(/C)CS
reaction energy: 23.0 ± 0.6 kcal/mol
barrier: 56.5 ± 0.6 kcal/mol

reactant: CC1=NC(C)=C(O)SC1
product: CC1=N[C@H](C)[C@@H]2S[C@]12O
reaction energy: 1.2 ± 0.6 kcal/mol
barrier: 73.5 ± 0.6 kcal/mol

reactant: C=N/C(S)=C\C
product: C=[NH+]/C([S-])=C\C
reaction energy: 18.1 ± 0.4 kcal/mol
barrier: 35.3 ± 0.4 kcal/mol

reactant: C=N/C(S)=C\C
product: C=C/C(S)=N\C
reaction energy: 0.0 ± 0.4 kcal/mol
barrier: 37.8 ± 0.4 kcal/mol

reactant: C=N/C(S)=C\C
product: CC1CN=C1S
reaction energy: 0.6 ± 0.4 kcal/mol
barrier: 41.1 ± 0.4 kcal/mol

reactant: C=N/C(S)=C\C
product: C/N=C1\SC1C
reaction energy: 0.2 ± 0.4 kcal/mol
barrier: 46.0 ± 2.0 kcal/mol

reactant: C=N/C(S)=C\C
product: C=NC(=S)CC
reaction energy: -5.4 ± 0.4 kcal/mol
barrier: 53.8 ± 0.5 kcal/mol

reactant: C=N/C(S)=C\C
product: C=CC(=S)N=C.[H][H]
reaction energy: 29.6 ± 0.4 kcal/mol
barrier: 72.8 ± 0.4 kcal/mol

reactant: C[BH-]1C=CC(C)=[NH+]1
product: CB1CC=C(C)N1
reaction energy: -22.6 ± 0.5 kcal/mol
barrier: 7.0 ± 0.5 kcal/mol

reactant: C[BH-]1C=CC(C)=[NH+]1
product: CC1C=CBN1C
reaction energy: -6.0 ± 0.5 kcal/mol
barrier: 75.9 ± 0.5 kcal/mol

reactant: O=C1CNNCO1
product: C=NNCC(=O)O
reaction energy: -1.7 ± 0.5 kcal/mol
barrier: 37.1 ± 0.5 kcal/mol

reactant: O=C1CNNCO1
product: C=C(O)OCN=N
reaction energy: 30.9 ± 0.5 kcal/mol
barrier: 63.6 ± 0.5 kcal/mol

reactant: O=C1CNNCO1
product: [O-]C1=CN[NH2+]CO1
reaction energy: 50.8 ± 0.5 kcal/mol
barrier: 64.9 ± 0.5 kcal/mol

reactant: O=C1CNNCO1
product: N=CC(=O)OCN
reaction energy: -17.5 ± 0.5 kcal/mol
barrier: 67.9 ± 0.5 kcal/mol

reactant: O=C1CNNCO1
product: N=COC(=O)CN
reaction energy: -18.2 ± 0.5 kcal/mol
barrier: 68.8 ± 2.1 kcal/mol

reactant: O=C1CNNCO1
product: O=CCNNC=O
reaction energy: 4.2 ± 0.5 kcal/mol
barrier: 75.6 ± 0.5 kcal/mol

reactant: O=C1CNNCO1
product: OC1=CNNCO1
reaction energy: 20.9 ± 0.5 kcal/mol
barrier: 78.3 ± 0.5 kcal/mol

reactant: O=C1CNNCO1
product: O=C=CNNCO
reaction energy: 34.4 ± 0.5 kcal/mol
barrier: 83.2 ± 0.5 kcal/mol